Loss of ketene, calculated (electronic energies, gas phase; products apart; closed-shell steps only)

(reaction energy, barrier; eV)
C=C(OC(N)=O)OC(=O)Cl → C=C=O.NC(=O)OC(=O)Cl: 0.47 ± 0.03, 1.61 ± 0.03
N[C@]1(O)CCO[C@@]12CO2 → C=C=O.NC(=O)CCO: -0.51 ± 0.03, 2.56 ± 0.09
CO/C(C)=C\C(C)=O → C=C(C)OC.C=C=O: 1.16 ± 0.01, 3.30 ± 0.01
C=C[C@H](C)[C@@H](F)CC(=C)O → C=C=O.C=C[C@H](C)[C@H](C)F: 0.70 ± 0.03, 4.11 ± 0.03
C=C(O)[C@H]1C[C@@H](C)C=CN1 → C=C=O.CC1C=CNCC1: 0.87 ± 0.03, 4.46 ± 0.03
C=COC(=O)C(C)[SiH2]C → C=C=O.C[SiH2]C(C)[C]O: 3.46 ± 0.03, 4.62 ± 0.03